Computed activation energies (gas phase, no zero-point energy; relative to separate molecules)

{"reactant": "CC[C@@H]1OC[C@H](F)N[C@H]1F", "reactions_ev": [{"product": "CC[C@@H]1OCC=N[C@H]1F.F", "barrier": 1.92, "error": 0.03, "type": "loss of hydrogen fluoride"}, {"product": "CC[C@@H]1OC=CN[C@H]1F.F", "barrier": 2.18, "error": 0.03, "type": "loss of hydrogen fluoride"}, {"product": "C[C@@H]1[C@@H]2OC[C@H]1N[C@H]2F.F", "barrier": 3.01, "error": 0.03, "type": "loss of hydrogen fluoride"}, {"product": "CC[C@@H]1O[C@H](CF)N[C@H]1F", "barrier": 3.54, "error": 0.03}, {"product": "CC/C=C(\\F)NC(F)CO", "barrier": 3.96, "error": 0.03}, {"product": "CCC(OCC=N)C(F)F", "barrier": 4.06, "error": 0.03}, {"product": "C=C(F)N[C@@H](F)[C@@H](O)CC", "barrier": 4.22, "error": 0.03}]}

{"reactant": "CCOC1=CP1.O=C=C1CC1P", "reactions_ev": [{"product": "CCOC1=P[C@@H]1C(=O)[C@H]1C[C@H]1P", "barrier": 0.9, "error": 0.04, "type": "addition"}, {"product": "CCO[C@@]1([C@@]2(C=O)C[C@@H]2P)C=P1", "barrier": 1.03, "error": 0.04, "type": "addition"}, {"product": "CCOC1=CP1[C@@]1(C=O)C[C@H]1P", "barrier": 1.09, "error": 0.04, "type": "addition"}, {"product": "CCOC1=CP1O/C=C1/CC1P", "barrier": 1.19, "error": 0.04, "type": "addition"}, {"product": "CCOC1=CP1[C@@H]1C[C@H](P)C1=O", "barrier": 1.32, "error": 0.04}, {"product": "CCOC1=C[P-]1.[O+]#C[C@@H]1C[C@@H]1P", "barrier": 1.42, "error": 0.09, "type": "hydrogen transfer between molecules"}]}

{"reactant": "FCNP.OC/N=C\\Br", "reactions_ev": [{"product": "Br.OC/N=C/N(P)CF", "barrier": 1.35, "error": 0.03}, {"product": "C=NCO.FCNPBr", "barrier": 1.7, "error": 0.03}]}